Isomers by computed energy, kJ/mol (gas phase, electronic energies; best shapes found; ±3 kJ/mol)

| isomer | energy |
|---|---|
| N=CCC(=O)/C(F)=N/S | 0 |
| N=C/C=C(O)\C(F)=N\S | 15 |
| OC1(/C(F)=N/S)C=CN1 | 105 |